Calculated reaction energies (gas phase, no zero-point energy; reactants and products apart; closed-shell steps only; from a machine-learned potential, ±3 kJ/mol)

From C/C=C/C=N/O.COPCS
1. COPCSC(C)/C=C/NO; energy change -21 kJ/mol  (addition)
2. C/C=C/C(NO)P(CS)OC; energy change -48 kJ/mol  (addition)


From C/C=C1\COCC1(C)N
1. CC[C@]12COC[C@@]1(N)C2; energy change 23 kJ/mol
2. C/C=C(\COC)C(C)=N; energy change 48 kJ/mol


From C[C@H]1C[C@@]1(NN)C(=O)Cl
1. CC(N)CC(=N)C(=O)Cl; energy change -123 kJ/mol
2. CC1C/C1=C(\O)Cl.N=N; energy change 207 kJ/mol
3. C[C@H]1C[C@]1(C=O)N=N.Cl; energy change 91 kJ/mol  (loss of hydrogen chloride)
4. NNC1=C(Cl)OCCC1; energy change 12 kJ/mol
5. C[C@H]1C[C@]12N(N)[C@]2(O)Cl; energy change 158 kJ/mol